Computed reactions, easiest found (gas phase, electronic energies; products apart; from a machine-learned potential, ±0.5 kcal/mol)

Reactant: C=C(O)O/C=C/C
Product: C=C=O.CCC=O
Barrier: 36 kcal/mol
Reaction energy: +3 kcal/mol

Reactant: C=C(O)O/C=C/C
Product: C/C=C/O.C=C=O
Barrier: 47 kcal/mol
Reaction energy: +11 kcal/mol